Lowest calculated barriers found (gas phase, no zero-point energy; products apart; closed-shell steps only)

Start: CC/N=C(\ON(C)C)C(C)O

| product | barrier (kJ/mol) | reaction energy (kJ/mol) |
|---|---|---|
| C=NC.CCNC(=O)C(C)O | 149 ± 3 | -152 ± 3 |
| C/C=N/C(=O)C(C)O.CNC | 164 ± 9 | -112 ± 3 |

Start: OC(Cl)CC(=S)CCCl

| product | barrier (kJ/mol) | reaction energy (kJ/mol) |
|---|---|---|
| Cl.O=CCC(=S)CCCl | 156 ± 3 | 54 ± 3 |
| C=C(S)CCCl.O=CCl | 161 ± 3 | 68 ± 3 |
| Cl.O/C=C/C(=S)CCCl | 180 ± 3 | 63 ± 3 |
| C=CC(=S)CC(O)Cl.Cl | 254 ± 3 | 67 ± 3 |
| OC(Cl)C/C(S)=C/CCl | 259 ± 3 | 11 ± 3 |
| OC(Cl)/C=C(\S)CCCl | 263 ± 3 | 17 ± 3 |

Start: COC(Cl)ON

| product | barrier (kJ/mol) | reaction energy (kJ/mol) |
|---|---|---|
| CCl.NOC=O | 258 ± 2 | -31 ± 2 |
| CON.O=CCl | 281 ± 2 | 34 ± 2 |

Start: C/C=C(/C)C(N)(O)O

| product | barrier (kJ/mol) | reaction energy (kJ/mol) |
|---|---|---|
| C/C=C(/C)C(=O)O.N | 144 ± 2 | -33 ± 2 |
| C/C=C(/C)C(N)=O.O | 144 ± 2 | -32 ± 2 |
| C/C=C(/C)C(=N)O.O | 200 ± 2 | 13 ± 2 |